Computed barriers and reaction energies (gas phase, no zero-point energy; relative to separate molecules; products apart, ions in contact; ±0.4 kcal/mol)

CN[C:1](C)=[O:2].[ClH:3] → CN[C:1](C)([OH:2])[Cl:3] (addition): broken Cl3–H4; formed C1–Cl3, O2–H4; reaction energy 4.8 kcal/mol, activation energy 10.4 kcal/mol

C[C:1](=O)[NH:2]C.[ClH:3] → C[C:1](=O)[Cl:3].C[NH2:2] (exchange): broken C1–N2, Cl3–H4; formed C1–Cl3, N2–H4; reaction energy 14.2 kcal/mol, activation energy 19.9 kcal/mol

CC(=[O:1])[NH:2]C.[ClH:3] → C/C([OH:1])=[NH+:2]\C.[Cl-:3] (exchange): broken N2–H4, Cl3–H5; formed O1–H4, N2–H5; reaction energy -7.4 kcal/mol, activation energy 41.1 kcal/mol

CN[C:2]([CH3:1])=[O:3].[ClH:4] → CN[C:2][OH:3].[CH3:1][Cl:4] (exchange): broken C1–C2, Cl4–H5; formed C1–Cl4, O3–H5; reaction energy 48.8 kcal/mol, activation energy 93.1 kcal/mol

C[NH:3][C:2](=O)[CH3:1].[ClH:4] → C[NH2:3].[CH3:1][Cl:4].[O+]#[C-:2] (loss of carbon monoxide): broken C1–C2, C2–N3, Cl4–H5; formed C1–Cl4, N3–H5; reaction energy 27.5 kcal/mol, activation energy 95.4 kcal/mol

---

N[C:1](CCO)=[O:2].[ClH:3] → N[C:1](CCO)([OH:2])[Cl:3] (addition): broken Cl3–H4; formed C1–Cl3, O2–H4; reaction energy 7.3 kcal/mol, activation energy 15.0 kcal/mol